[1,4] hydrogen shift, calculated (electronic energies, gas phase; closed-shell steps only)

barrier, reaction energy in kJ/mol
C=C1OCC[C@]1(O)[C@@H](C)Cl>>CC1=[O+][CH-]C[C@]1(O)[C@@H](C)Cl  346 ± 3  190 ± 3
C/C=C(/C)C#CSC>>C=[S+]/[C-]=C/C(C)=C\C  286 ± 2  158 ± 2
O=C(O)C(=O)CB(O)O>>O=C(C=[B-](O)O)C(O)=[OH+]  229 ± 3  180 ± 3
CCP1CC(C)=NO1>>C/C=[P+]1/CC(C)[N-]O1  290 ± 9  275 ± 9
NCC(=O)C(=O)O>>[NH2+]=CC([O-])=C(O)O  243 ± 2  171 ± 2
C=C1NNSC1=O>>Cc1[nH+]nsc1[O-]  326 ± 9  -65 ± 2
C=C(N)CN(C)N=C=O>>C=C(N)/C=[N+](C)\N=C\[O-]  175 ± 3  56 ± 3
CC=C=CC(O)=C=N>>C/C=C\C=C(/[O-])C#[NH+]  155 ± 3  2 ± 2
C=C(Cl)C1=C(F)SC1F>>C/C(Cl)=C1/C(F)=[S+][C-]1F  322 ± 3  160 ± 3
COC(C)OC#CCl>>CO/C(C)=[O+]/[C-]=C/Cl  214 ± 2  68 ± 2
C/C=C(/C)C#CSC>>C=C/C(C)=C/[C]SC  238 ± 2  118 ± 2
C[Si](C)(C)CN(CO)[N+]#N>>C[Si](C)(C)/C=[N+](\CO)N=N  230 ± 3  -23 ± 3